Computed barriers and reaction energies (electronic energies, gas phase; reactants and products apart; closed-shell steps only)

C[C:1]1=[CH:2]NN1O.N#CC1C(=[CH2:3])[NH:4]1>>C[C@:1]1([CH2:3]C2=[N:4][C@@H]2C#N)N(O)N[CH2:2]1
broken N4–H5; formed C1–C3, C2–H5
activation energy 25.7 ± 0.9 kcal/mol, ΔE = -39.7 ± 0.8 kcal/mol

C=C1NC1[C:3]#[N:4].ON1N[CH:2]=C1[CH3:1]>>C=C1N[C@H]1[C:3]([C@H:2]1NN(O)C1=[CH2:1])=[NH:4]
broken C1–H5; formed C2–C3, H5–N4
activation energy 30.9 ± 0.8 kcal/mol, ΔE = -16.6 ± 0.8 kcal/mol

CC/C(=N/C(F)=[CH2:1])[CH3:2]>>CCC(/N=C(/F)[CH3:1])=[CH2:2]
broken C2–H3; formed C1–H3
activation energy 37.8 ± 0.6 kcal/mol, ΔE = -6.1 ± 0.6 kcal/mol

CC/[C:2](C)=N/C(F)=[CH2:1]>>CC[C:2]1(C)N=C(F)[CH2:1]1
formed C1–C2
activation energy 37.9 ± 0.6 kcal/mol, ΔE = -0.3 ± 0.6 kcal/mol

CC/C(=N/C(F)=[CH2:1])[CH3:2]>>CCC(/N=C(\F)[CH3:1])=[CH2:2]
broken C2–H3; formed C1–H3
activation energy 56.5 ± 0.6 kcal/mol, ΔE = -6.0 ± 0.6 kcal/mol

C=[C:1](/N=C(/CC)[CH3:3])[F:2]>>C=[C:1]=NC(CC)=[CH2:3].[FH:2]
broken C1–F2, C3–H4; formed F2–H4
activation energy 60.0 ± 0.6 kcal/mol, ΔE = 23.0 ± 0.6 kcal/mol

CC/C(C)=N/[C:2](=[CH2:1])[F:3]>>CC/C(C)=N/[C:2]#[CH:1].[FH:3]
broken C1–H4, C2–F3; formed F3–H4
activation energy 61.1 ± 0.6 kcal/mol, ΔE = 29.4 ± 0.6 kcal/mol

C=C(F)/[N:1]=C(\C)[CH2:2]C>>C=C(F)[NH:1]/C(C)=[CH:2]\C
broken C2–H3; formed N1–H3
activation energy 70.2 ± 0.6 kcal/mol, ΔE = 3.3 ± 0.6 kcal/mol

CC(C)=[C:4]=C=[N:3][CH2:2]C=[CH2:1]>>CC(C)=[C:4](C#[N:3])[CH2:1]C=[CH2:2]
broken C2–N3; formed C1–C4
activation energy 15.8 ± 0.6 kcal/mol, ΔE = -45.2 ± 0.6 kcal/mol

C=C[CH2:1]N=C=[C:2]=C(C)C>>C=C/[CH:1]=N\[C][CH:2]=C(C)C
broken C1–H3; formed C2–H3
activation energy 49.1 ± 0.7 kcal/mol, ΔE = -1.6 ± 0.6 kcal/mol

F[C@H:3]1CO[C@@H:2]1C(Br)=[CH2:1]>>F[CH:3]1CO[CH:2]=C(Br)[CH2:1]1
broken C2–C3; formed C1–C3
activation energy 67.3 ± 2.1 kcal/mol, ΔE = -23.5 ± 0.6 kcal/mol

C=C(Br)[C@H:1]1[O:2][CH2:3][C@@H:4]1F>>C=C(Br)[CH:1]=[O:2].F[CH:4]=[CH2:3]
broken C1–C4, O2–C3
activation energy 68.2 ± 0.6 kcal/mol, ΔE = 6.4 ± 0.6 kcal/mol

F[C@H]1CO[C@@H]1[C:2](=[CH2:1])[Br:3]>>F[C@H]1CO[C@@H]1[C:2]#[CH:1].[BrH:3]
broken C1–H4, C2–Br3; formed Br3–H4
activation energy 70.0 ± 0.6 kcal/mol, ΔE = 35.5 ± 0.6 kcal/mol

C=C(Br)[C@H:1]1OC[C@@H:2]1[F:3]>>C=C(Br)[C:1]1=[CH:2]CO1.[FH:3]
broken C1–H4, C2–F3; formed F3–H4
activation energy 73.1 ± 0.6 kcal/mol, ΔE = 13.5 ± 0.6 kcal/mol

C=C(Br)[C@H]1O[CH2:1][C@@H:2]1[F:3]>>C=C(Br)C1O[CH:1]=[CH:2]1.[FH:3]
broken C1–H4, C2–F3; formed F3–H4
activation energy 74.0 ± 0.6 kcal/mol, ΔE = 17.8 ± 0.6 kcal/mol

C=[C:1]([Br:2])[C@@H:3]1[C@@H](F)C[O:4]1>>C=[C:1]1[C@H:3]([Br:2])[C@@H](F)C[O:4]1
broken C1–Br2, C3–O4; formed C1–O4, Br2–C3
activation energy 75.2 ± 2.1 kcal/mol, ΔE = -22.8 ± 0.6 kcal/mol

C=C(C)/C(=C\CC)[CH2:1][O:2][CH3:3]>>C=C(C)/C(=C\CC)[CH:1]=[O:2].[CH4:3]
broken C1–H4, O2–C3; formed C3–H4
activation energy 90.2 ± 2.0 kcal/mol, ΔE = -6.3 ± 0.4 kcal/mol

C=C(C)[C:1](C)([CH3:2])[F:3]>>C=C(C)[C:1](C)=[CH2:2].[FH:3]
broken C1–F3, C2–H4; formed F3–H4
activation energy 55.6 ± 0.5 kcal/mol, ΔE = 13.4 ± 0.5 kcal/mol

CC(F)([C:2](C)=[CH2:1])[CH3:3]>>CC1(F)[C:2](C)([CH3:1])[CH2:3]1
broken C3–H4; formed C1–H4, C2–C3
activation energy 79.8 ± 0.5 kcal/mol, ΔE = 9.8 ± 0.5 kcal/mol

C=[C:1]([CH3:2])[C:3](C)(C)[F:4]>>C=[C:1]=[C:3](C)C.[CH3:2][F:4]
broken C1–C2, C3–F4; formed C2–F4
activation energy 118.5 ± 0.5 kcal/mol, ΔE = 42.3 ± 0.5 kcal/mol

CC[CH:3](C#[N:4])[N:2]=[CH2:1]>>CC[CH:3]=C=[NH:4].[CH:1]#[N:2]
broken C1–H5, N2–C3; formed N4–H5
activation energy 56.7 ± 0.5 kcal/mol, ΔE = 27.7 ± 0.5 kcal/mol

N#C[CH:2](N=[CH2:1])[CH2:3][CH3:4]>>N#C/[CH:2]=N\[CH3:1].[CH2:3]=[CH2:4]
broken C2–C3, C4–H5; formed C1–H5
activation energy 57.6 ± 0.5 kcal/mol, ΔE = 28.4 ± 0.5 kcal/mol

N#C[CH:2](N=[CH2:1])[CH2:3][CH3:4]>>N#C/[CH:2]=N/[CH3:1].[CH2:3]=[CH2:4]
broken C2–C3, C4–H5; formed C1–H5
activation energy 58.2 ± 0.5 kcal/mol, ΔE = 28.8 ± 0.5 kcal/mol

CC[CH:2](N=[CH2:1])[C:3]#[N:4]>>CC[C:2]1=N[CH2:1][N:4]=[CH:3]1
broken C2–H5; formed C1–N4, C3–H5
activation energy 75.3 ± 0.5 kcal/mol, ΔE = -10.3 ± 0.5 kcal/mol

N#CC(C[CH3:3])[N:2]=[CH2:1]>>N#CC1C[CH2:3][CH2:1][NH:2]1
broken C3–H4; formed C1–C3, N2–H4
activation energy 94.9 ± 0.5 kcal/mol, ΔE = -10.0 ± 0.5 kcal/mol

CC([C:1](C)=[O:2])=[C:3]=CC(C)=[S:4]>>CC1=C[C:3]2=C(C)[C:1]2(C)[O:2][S:4]1
formed C1–C3, O2–S4
activation energy 54.3 ± 0.7 kcal/mol, ΔE = 36.5 ± 0.8 kcal/mol

CC(=O)C([CH3:1])=[C:2]=CC(C)=[S:3]>>CC(=O)C1=[C:2](/C=C(/C)[SH:3])[CH2:1]1
broken C1–H4; formed C1–C2, S3–H4
activation energy 55.5 ± 0.7 kcal/mol, ΔE = 22.9 ± 0.7 kcal/mol

CC(=S)[CH:4]=C=[C:3](C)[C:2](=O)[CH3:1]>>CC(=S)[CH2:4]C#[C:3]C.O=[C:2]=[CH2:1]
broken C1–H5, C2–C3; formed C4–H5
activation energy 66.1 ± 0.7 kcal/mol, ΔE = 36.3 ± 0.7 kcal/mol

CC(=O)C([CH3:1])=[C:2]=CC(C)=S>>CC(=O)C(=[CH2:1])/[CH:2]=C\C(C)=S
broken C1–H3; formed C2–H3
activation energy 69.6 ± 0.7 kcal/mol, ΔE = -1.3 ± 0.7 kcal/mol

CC(=C=C[C:3](C)=[S:4])C([CH3:1])=[O:2]>>CC1=C=C[CH:3](C)[S:4][O:2]C1=[CH2:1]
broken C1–H5; formed O2–S4, C3–H5
activation energy 81.1 ± 0.8 kcal/mol, ΔE = 33.9 ± 0.7 kcal/mol

BrCC1C[C:4]1=[S:3].COC1=[CH:1]S[CH2:2]1>>COC1=[CH:2]S[C@@H:1]1[S:3][C@H:4]1C[C@@H]1CBr
broken C2–H5; formed C1–S3, H5–C4
activation energy 24.5 ± 0.9 kcal/mol, ΔE = -31.4 ± 0.8 kcal/mol

BrC[CH:4]1CC1=[S:3].CO[C:1]1=[CH:2]SC1>>CO[C@H:1]1CS[C@@H:2]1[S:3]C1=[C:4](CBr)C1
broken C4–H5; formed C1–H5, C2–S3
activation energy 34.2 ± 0.8 kcal/mol, ΔE = -13.6 ± 0.8 kcal/mol

CC[C@@H](CO)[C@H:1]([F:2])[SH:3]>>CCC(CO)[CH:1]=[S:3].[FH:2]
broken C1–F2, S3–H4; formed F2–H4
activation energy 47.2 ± 0.6 kcal/mol, ΔE = 10.5 ± 0.6 kcal/mol

CC[C@@H:1](CO)[C@H:2](F)[SH:3]>>CC[CH2:1]CO.F[CH:2]=[S:3]
broken C1–C2, S3–H4; formed C1–H4
activation energy 83.5 ± 0.6 kcal/mol, ΔE = 20.8 ± 0.6 kcal/mol

CC[C@H:1]([C@H](F)S)[CH2:2][OH:3]>>CC[CH2:1]C(F)S.[CH2:2]=[O:3]
broken C1–C2, O3–H4; formed C1–H4
activation energy 93.7 ± 0.6 kcal/mol, ΔE = 18.0 ± 0.6 kcal/mol

CC([S+]=[C:1]=NCBr)=[O:2]>>CC1=[S+]/[C:1](=N/CBr)[O:2]1
formed C1–O2
activation energy 20.7 ± 0.6 kcal/mol, ΔE = 18.9 ± 0.6 kcal/mol

BrCN=C=[S+]C([CH3:1])=[O:2]>>BrCN=C=[S+]C(=[CH2:1])[OH:2]
broken C1–H3; formed O2–H3
activation energy 80.0 ± 0.6 kcal/mol, ΔE = 19.1 ± 0.6 kcal/mol

N=[C:1]1[O:2][CH2:3]C=N[O:4]1>>C(N=[O:4])=[CH2:3].N=[C:1]=[O:2]
broken C1–O4, O2–C3
activation energy 44.9 ± 0.5 kcal/mol, ΔE = 14.5 ± 0.5 kcal/mol

N=[C:1]1[O:2][CH2:3][CH:4]=[N:5][O:6]1>>N=[C:1]=[O:6].[CH:4]#[N:5].[O:2]=[CH2:3]
broken C1–O2, C3–C4, N5–O6
activation energy 48.2 ± 0.5 kcal/mol, ΔE = -18.1 ± 0.5 kcal/mol

C1=N[O:3][C:2](=[NH:1])OC1>>C(/CO[C:2]#[N:1])=N/[OH:3]
broken N1–H4, C2–O3; formed O3–H4
activation energy 64.2 ± 0.5 kcal/mol, ΔE = 12.1 ± 0.5 kcal/mol

N=C1OC[CH:1]=[N:2][O:3]1>>N=C1OC[C:1](=[NH:2])[O:3]1
broken C1–H4, N2–O3; formed C1–O3, N2–H4
activation energy 67.7 ± 0.5 kcal/mol, ΔE = -44.8 ± 0.5 kcal/mol

N=C1O[CH2:1]C=N[O:2]1>>N=C1O[CH:1]=C[N-][OH+:2]1
broken C1–H3; formed O2–H3
activation energy 67.9 ± 0.5 kcal/mol, ΔE = 57.1 ± 0.5 kcal/mol

N=[C:1]1ON=C[CH2:3][O:2]1>>N=[CH:1]O/N=C\[CH:3]=[O:2]
broken C1–O2, C3–H4; formed C1–H4
activation energy 83.0 ± 0.5 kcal/mol, ΔE = 6.5 ± 0.5 kcal/mol